Calculated reactions, lowest barriers found (electronic energies, gas phase; products apart; closed-shell steps only; machine-learned potential)

C[C@H]1[C@H](N)[C@@H]1Cl

| product | barrier (kcal/mol) | reaction energy (kcal/mol) | kind |
|---|---|---|---|
| C/C=C\C=N.Cl | 48.8 ± 2.0 | +2.2 ± 0.4 | loss of hydrogen chloride |
| C=CC(N)CCl | 70.8 ± 0.4 | -8.2 ± 0.4 |  |
| CC1=CC1N.Cl | 75.5 ± 0.4 | +37.1 ± 0.4 | loss of hydrogen chloride |


C=CC(C(C)C)C(C)(C)O

| product | barrier (kcal/mol) | reaction energy (kcal/mol) | kind |
|---|---|---|---|
| C/C=C/C(C)C.CC(C)=O | 42.7 ± 0.4 | +5.7 ± 0.4 | loss of acetone |
| C/C=C\C(C)(C)O.C=CC | 60.8 ± 0.4 | +23.2 ± 0.4 | loss of propene |
| CC(C)C1CCOC1(C)C | 77.5 ± 0.4 | -11.2 ± 0.4 |  |
| C.C=CC(C(C)=O)C(C)C | 87.8 ± 0.4 | +4.9 ± 0.4 | loss of methane |


C[C@H]1/C(=C/ON)[C@H]1C

| product | barrier (kcal/mol) | reaction energy (kcal/mol) | kind |
|---|---|---|---|
| C=C/C(=C/C)CON | 73.3 ± 0.6 | -16.5 ± 0.6 |  |
| C[C@H]1C(=C=O)[C@H]1C.N | 76.7 ± 0.6 | -34.7 ± 0.6 | loss of ammonia |